Computed reactions and their energies (gas phase, no zero-point energy; relative to separate molecules; closed-shell steps only; machine-learned potential, ±0.8 kcal/mol)

Start: CC(S)C(N)=O.COC1(C)CN1

| product | reaction energy (kcal/mol) |
|---|---|
| CO[C@](C)(CN)NC(=O)[C@H](C)S | -28.8 |